[R]CS(=O)(=O)Cl with bromide (substitution at carbon): computed barriers for 21 substituents R (gas phase, no zero-point energy; relative to the pair in contact; products in contact; lowest routes found; from a machine-learned potential)

R = silyl: O=S(=O)(Cl)C[SiH3].[Br-] → O=S([O-])Cl.[SiH3]CBr

| R | barrier (kcal/mol) | reaction energy (kcal/mol) |
|---|---|---|
| acetoxy | 15.6 ± 0.7 | -11.6 ± 0.8 |
| trifluoromethoxy | 16.4 ± 0.8 | -14.5 ± 0.8 |
| 2-thienyl | 16.6 ± 0.8 | -7.9 ± 0.8 |
| acetyl | 17.1 ± 0.6 | -7.9 ± 0.7 |
| phenyl | 17.8 ± 0.8 | -7.5 ± 0.9 |
| H | 18.1 ± 0.4 | -4.7 ± 0.5 |
| 4-aminophenyl | 18.1 ± 0.9 | -6.6 ± 1.0 |
| 4-methylphenyl | 18.2 ± 0.9 | -6.9 ± 0.9 |
| 4-fluorophenyl | 18.6 ± 0.9 | -6.8 ± 1.0 |
| ethyl | 19.4 ± 0.6 | -7.3 ± 0.7 |
| silyl | 19.6 ± 0.5 | -1.7 ± 0.5 |
| methylthio | 19.7 ± 0.6 | -5.2 ± 0.7 |
| aminomethyl | 20.6 ± 0.6 | -7.0 ± 0.7 |
| isopropyl | 20.9 ± 0.6 | -7.6 ± 0.8 |
| propargyl | 21.1 ± 0.6 | -6.2 ± 0.8 |
| bromo | 21.7 ± 0.5 | -7.5 ± 0.6 |
| trifluoromethyl | 21.9 ± 0.7 | -10.6 ± 0.8 |
| cyanomethyl | 22.4 ± 0.6 | -9.8 ± 0.8 |
| difluoromethyl | 22.9 ± 0.6 | -8.7 ± 0.7 |
| dimethylphosphino | 23.8 ± 0.6 | -3.4 ± 0.8 |
| mercapto | 25.7 ± 0.5 | -4.9 ± 0.6 |